Hydrogen transfer between molecules, calculated (gas phase, electronic energies; relative to the pair in contact; products in contact)

(reaction energy; kJ/mol)
COC1CO1.[OH-]>>COC1[CH-]O1.O  +46 ± 1
NC1CO1.[NH4+]>>N.[NH3+]C1CO1  +6 ± 1
COC1CO1.[OH-]>>CO[C-]1CO1.O  +31 ± 1
C=CC1CO1.[CH2-]C#N>>C=C[C-]1CO1.CC#N  +57 ± 2
FC1CO1.[OH-]>>F[C-]1CO1.O  +4 ± 1
C=C[O-].CC(=O)OC1CO1>>C=C([O-])OC1CO1.C=CO  +30 ± 2
C=CCC1CO1.[CH2-]C#N>>C=CCC1[CH-]O1.CC#N  +90 ± 3
C=[N+]([O-])[O-].C[Si](C)(C)c1ccccn1>>C[N+](=O)[O-].C[Si](C)(C)c1c[c-]ccn1  +132 ± 4
FC(F)C1CO1.[CH2-]C#N>>CC#N.FC(F)C1[CH-]O1  +82 ± 3